Calculated reactions, lowest barriers found (gas phase, no zero-point energy; reactants and products apart; machine-learned potential, ±0.7 kcal/mol)

{
 "reactant": "C=[O+][O-].O=C(F)CBr",
 "reactions_kcal_mol": [
  {
   "product": "FC1(CBr)OCOO1",
   "barrier": -7.0,
   "reaction_energy": -49.5,
   "type": "[3+2] cycloaddition"
  },
  {
   "product": "O=C(CBr)OOCF",
   "barrier": 8.7,
   "reaction_energy": -51.1
  },
  {
   "product": "OOCO/C(F)=C/Br",
   "barrier": 16.0,
   "reaction_energy": -22.5,
   "type": "addition"
  },
  {
   "product": "O=C=CBr.OOCF",
   "barrier": 24.0,
   "reaction_energy": -13.0
  }
 ]
}


{
 "reactant": "C=[O+][O-].CS(=O)(=O)CC(=O)F",
 "reactions_kcal_mol": [
  {
   "product": "CS(=O)(=O)CC1(F)OCOO1",
   "barrier": -6.3,
   "reaction_energy": -49.0,
   "type": "[3+2] cycloaddition"
  },
  {
   "product": "CS1(=O)(CC(=O)F)OCOO1",
   "barrier": 9.2,
   "reaction_energy": -5.8,
   "type": "[3+2] cycloaddition"
  },
  {
   "product": "C=O.CS1(=O)(CC(=O)F)OO1",
   "barrier": 20.4,
   "reaction_energy": 10.5
  },
  {
   "product": "C=O.O=C(F)CS(=O)(=O)CO",
   "barrier": 21.4,
   "reaction_energy": -86.4
  }
 ]
}


{
 "reactant": "C=[O+][O-].CC(C)CC(=O)F",
 "reactions_kcal_mol": [
  {
   "product": "CC(C)CC1(F)OCOO1",
   "barrier": -3.9,
   "reaction_energy": -44.5,
   "type": "[3+2] cycloaddition"
  },
  {
   "product": "CC(C)CC(=O)OOCF",
   "barrier": 12.0,
   "reaction_energy": -50.9
  },
  {
   "product": "CC(C)C=C=O.OOCF",
   "barrier": 24.1,
   "reaction_energy": -13.9
  },
  {
   "product": "CC(C)CC1(F)COOO1",
   "barrier": 27.4,
   "reaction_energy": 9.0,
   "type": "[3+2] cycloaddition"
  }
 ]
}


{
 "reactant": "C=[O+][O-].O=C(F)CC1CC1",
 "reactions_kcal_mol": [
  {
   "product": "FC1(CC2CC2)OCOO1",
   "barrier": -4.7,
   "reaction_energy": -46.0,
   "type": "[3+2] cycloaddition"
  },
  {
   "product": "C=O.O=C(F)CC1(O)CC1",
   "barrier": 18.1,
   "reaction_energy": -92.7
  },
  {
   "product": "O=C=CC1CC1.OOCF",
   "barrier": 20.2,
   "reaction_energy": -14.7
  },
  {
   "product": "C=O.O=C(CC1CC1)OF",
   "barrier": 25.6,
   "reaction_energy": -11.8
  }
 ]
}


{
 "reactant": "C=[O+][O-].CC(=O)F",
 "reactions_kcal_mol": [
  {
   "product": "CC1(F)OCOO1",
   "barrier": -4.0,
   "reaction_energy": -45.7,
   "type": "[3+2] cycloaddition"
  },
  {
   "product": "C=C=O.OOCF",
   "barrier": 22.4,
   "reaction_energy": -14.8
  }
 ]
}


{
 "reactant": "O=C(F)CO.O=CO",
 "reactions_kcal_mol": [
  {
   "product": "O=COC(O)(F)CO",
   "barrier": 14.1,
   "reaction_energy": -3.7,
   "type": "addition"
  },
  {
   "product": "F.O=COC(=O)CO",
   "barrier": 36.1,
   "reaction_energy": 6.1
  },
  {
   "product": "O.O=COCC(=O)F",
   "barrier": 43.2,
   "reaction_energy": -0.5
  },
  {
   "product": "O/C=C(\\F)OC(O)O",
   "barrier": 46.2,
   "reaction_energy": 24.7,
   "type": "addition"
  }
 ]
}


{
 "reactant": "COCCC(=O)F.O=CO",
 "reactions_kcal_mol": [
  {
   "product": "COCCC(O)(F)OC=O",
   "barrier": 14.1,
   "reaction_energy": -2.5,
   "type": "addition"
  },
  {
   "product": "COC/C=C(/F)OC(O)O",
   "barrier": 46.2,
   "reaction_energy": 26.6,
   "type": "addition"
  },
  {
   "product": "COCC(C=O)C(=O)F.O",
   "barrier": 74.4,
   "reaction_energy": 13.2
  },
  {
   "product": "COC(CC(=O)F)C(O)O",
   "barrier": 81.5,
   "reaction_energy": -2.4,
   "type": "addition"
  }
 ]
}


{
 "reactant": "CC(=O)F.O=CO",
 "reactions_kcal_mol": [
  {
   "product": "CC(O)(F)OC=O",
   "barrier": 13.8,
   "reaction_energy": -3.5,
   "type": "addition"
  },
  {
   "product": "CC(=O)OC=O.F",
   "barrier": 38.4,
   "reaction_energy": 7.0
  },
  {
   "product": "C[C@]1(F)O[C@@H](O)O1",
   "barrier": 42.7,
   "reaction_energy": 13.7,
   "type": "[2+2] cycloaddition"
  },
  {
   "product": "C=C(F)OC(O)O",
   "barrier": 45.9,
   "reaction_energy": 26.1,
   "type": "addition"
  },
  {
   "product": "CC(=O)O.O=CF",
   "barrier": 50.9,
   "reaction_energy": 1.1
  }
 ]
}